Easiest reactions found, calculated (electronic energies, gas phase; reactants and products apart; from a machine-learned potential, ±0.8 kcal/mol)

From CN(C)CC(=O)N=[N+]=[N-].P

| product | barrier (kcal/mol) | reaction energy (kcal/mol) | kind |
|---|---|---|---|
| CN(C)CC(=O)/N=N/N=[PH3] | 23 | +13 | addition |
| CN(C)CC(=O)N=[PH3].N#N | 34 | -60 | substitution at nitrogen |
| CN(C)C/C(O)=N/[N+](=[N-])P | 44 | +16 | addition |

From CC(=O)N=[N+]=[N-].P

| product | barrier (kcal/mol) | reaction energy (kcal/mol) | kind |
|---|---|---|---|
| CC1=N[N+](=[N-])[PH3]O1 | 31 | +28 | [4+1] cycloaddition |
| C/C([O-])=N/[N+](=N)P | 44 | +5 | addition |

From CC(=O)N=[N+]=[N-].c1ccncc1

| product | barrier (kcal/mol) | reaction energy (kcal/mol) | kind |
|---|---|---|---|
| CC(=O)N1N=N[C@@H]2C=CC=N[C@@H]21 | 35 | +4 | [3+2] cycloaddition |
| CC(=O)N1N=NN2C=CC=CC21 | 39 | +14 | [3+2] cycloaddition |
| CC(=O)N1N=N[C@@H]2N=CC=C[C@@H]21 | 39 | +4 | [3+2] cycloaddition |
| CC(=O)N1N=NC2C=CC=CN21 | 51 | +27 | cycloaddition |

From [N-]=[N+]=NC(=O)CF.c1cc[nH]c1

| product | barrier (kcal/mol) | reaction energy (kcal/mol) | kind |
|---|---|---|---|
| O=C(CF)N1N=N[C@@H]2C=CN[C@@H]21 | 25 | -10 | [3+2] cycloaddition |
| [O-]/C(CF)=N\[N+]1=N[C@@H]2C=C[C@H]1N2 | 40 | +32 | [4+2] cycloaddition |
| [N-]=[N+](NC(=O)CF)C1C=CC=N1 | 47 | +35 | addition |
| [N-]=[N+]1N=C(CF)O[C@@H]2C=CN[C@@H]21 | 60 | +43 | [4+2] cycloaddition |

From [N-]=[N+]=NC(=O)CC(F)F.c1cc[nH]c1

| product | barrier (kcal/mol) | reaction energy (kcal/mol) | kind |
|---|---|---|---|
| O=C(CC(F)F)N1N=N[C@@H]2NC=C[C@@H]21 | 31 | -9 | [3+2] cycloaddition |
| [N-]=[N+]=NC(O)(CC(F)F)n1cccc1 | 52 | -1 | addition |
| [N-]=[N+]1N=C(CC(F)F)O[C@@H]2NC=C[C@@H]21 | 56 | +39 | [4+2] cycloaddition |

From [N-]=[N+]=NC(=O)CCCl.[SiH4]

| product | barrier (kcal/mol) | reaction energy (kcal/mol) | kind |
|---|---|---|---|
| ClCCC1=N[NH+]=N[SiH3-]O1 | 40 | -4 |  |
| [N-]=[N+]=NC(CCCl)O[SiH3] | 41 | -29 | addition |
| N#N.O/C(CCCl)=N/[SiH3] | 50 | -84 |  |

From CC(=O)N=[N+]=[N-].CP(C)C

| product | barrier (kcal/mol) | reaction energy (kcal/mol) | kind |
|---|---|---|---|
| CC1=NN=NP(C)(C)(C)O1 | 19 | +5 | [5+1] cycloaddition |

From C=CO.N#CCCC(=O)N=[N+]=[N-]

| product | barrier (kcal/mol) | reaction energy (kcal/mol) | kind |
|---|---|---|---|
| N#CCCC(=O)N1CC(O)N=N1 | 25 | -28 | [3+2] cycloaddition |
| N#CCC/C(O)=N/N=N\CC=O | 29 | -5 | addition |

From C=CO.[N-]=[N+]=NC(=O)Cc1cccs1

| product | barrier (kcal/mol) | reaction energy (kcal/mol) | kind |
|---|---|---|---|
| O=C(Cc1cccs1)N1N=NCC1O | 23 | -31 | [3+2] cycloaddition |
| O=CC/N=N\N=C(/O)Cc1cccs1 | 28 | -5 | addition |
| [N-]=[N+](CC=O)NC(=O)Cc1cccs1 | 33 | +11 | addition |